Computed reactant, transition state and product (gas phase, electronic energies; ±0.6 kcal/mol)

C[C@H]1[SiH2]COC[C@H]1S → C[C@@H]1[C@H](S)CO[Si@H]1C

20
reactant, positions in Å
C 1.42 0.90 -1.01
C 0.43 0.91 0.15
Si -1.37 1.10 -0.40
C -1.93 -0.70 -0.54
O -0.75 -1.43 -0.95
C 0.16 -1.64 0.11
C 0.44 -0.39 0.97
S 2.02 -0.74 1.82
H 1.42 1.86 -1.53
H 1.18 0.13 -1.74
H 2.44 0.72 -0.65
H 0.68 1.73 0.83
H -2.16 1.85 0.60
H -1.47 1.78 -1.71
H -2.33 -1.11 0.39
H -2.67 -0.86 -1.32
H -0.20 -2.44 0.77
H 1.08 -1.98 -0.36
H -0.31 -0.32 1.75
H 1.83 0.10 2.84

20
transition state, 59 kcal/mol above the reactant
C 1.53 1.23 -0.65
C 0.39 0.77 0.27
Si -1.21 0.57 -0.74
C -2.59 -0.29 0.02
O -0.83 -1.18 -1.02
C 0.28 -1.65 -0.27
C 0.58 -0.64 0.84
S 2.23 -1.05 1.51
H 1.30 2.21 -1.07
H 1.67 0.54 -1.49
H 2.47 1.29 -0.12
H 0.27 1.49 1.08
H -2.05 1.84 -0.21
H -1.24 0.97 -2.16
H -2.61 -0.55 1.08
H -3.50 -0.59 -0.51
H 0.07 -2.64 0.14
H 1.13 -1.73 -0.95
H -0.13 -0.79 1.65
H 2.12 -0.32 2.63

20
product, -47 kcal/mol relative to the reactant
C 1.54 1.21 -0.63
C 0.42 0.65 0.24
Si -1.11 0.25 -0.79
C -2.74 0.45 0.08
O -0.76 -1.35 -1.03
C 0.43 -1.76 -0.36
C 0.70 -0.77 0.78
S 2.36 -1.10 1.43
H 1.26 2.19 -1.02
H 1.74 0.57 -1.49
H 2.47 1.31 -0.07
H 0.22 1.32 1.08
H -2.98 1.51 0.21
H -1.14 0.98 -2.07
H -2.73 -0.03 1.06
H -3.54 -0.00 -0.51
H 0.28 -2.77 0.03
H 1.27 -1.78 -1.06
H -0.01 -0.99 1.58
H 2.21 -0.40 2.57

Changing bonds at start, saddle and product (Å; atoms numbered as listed): Si3–H13 1.48, 1.61, 2.46; C4–O5 1.44, 2.23, 2.90; Si3–O5 2.66, 1.81, 1.66; C4–H13 2.80, 2.21, 1.09


CCC(C)(O)/C=C(/O)C#CCl → CCC(C)(O)CC(=O)C#CCl ([1,3] hydrogen shift)

22
reactant, positions in Å
C -1.17 -1.24 -2.27
C -0.52 -0.03 -1.62
C 0.35 -0.35 -0.40
C -0.42 -1.12 0.66
O 1.41 -1.18 -0.91
C 0.99 0.93 0.07
C 0.83 1.64 1.20
O 1.51 2.81 1.43
C -0.03 1.33 2.29
C -0.74 1.14 3.25
Cl -1.71 0.83 4.53
H -1.92 -1.70 -1.62
H -0.43 -1.99 -2.52
H -1.68 -0.95 -3.19
H -1.28 0.69 -1.31
H 0.12 0.47 -2.35
H -1.32 -0.59 0.96
H 0.20 -1.29 1.54
H -0.70 -2.09 0.25
H 1.99 -1.39 -0.18
H 1.69 1.34 -0.66
H 2.05 3.00 0.67

22
transition state, 58 kcal/mol above the reactant
C -1.12 -1.37 -2.12
C -0.58 -0.09 -1.49
C 0.47 -0.31 -0.41
C -0.06 -1.17 0.73
O 1.54 -1.01 -1.07
C 1.03 1.01 0.08
C 0.75 1.68 1.31
O 1.78 2.38 1.65
C -0.40 1.67 2.14
C -1.37 1.63 2.86
Cl -2.67 1.57 3.83
H -1.69 -1.96 -1.41
H -0.30 -1.99 -2.49
H -1.77 -1.14 -2.96
H -1.40 0.49 -1.06
H -0.12 0.53 -2.26
H -0.98 -0.76 1.14
H 0.68 -1.23 1.54
H -0.25 -2.18 0.37
H 2.32 -0.92 -0.51
H 1.15 1.75 -0.71
H 2.23 1.65 0.67

22
product, -10 kcal/mol relative to the reactant
C -1.20 -1.90 -1.03
C -0.77 -0.48 -0.72
C 0.68 -0.34 -0.28
C 1.01 -1.19 0.94
O 1.46 -0.77 -1.40
C 1.03 1.15 -0.03
C 0.32 1.75 1.16
O 0.76 1.69 2.29
C -0.94 2.43 0.89
C -1.98 2.99 0.66
Cl -3.40 3.75 0.37
H -1.22 -2.52 -0.14
H -0.53 -2.36 -1.76
H -2.21 -1.91 -1.45
H -1.42 -0.06 0.06
H -0.91 0.15 -1.60
H 0.37 -0.94 1.78
H 2.04 -1.03 1.25
H 0.88 -2.24 0.70
H 2.37 -0.86 -1.11
H 0.80 1.70 -0.93
H 2.10 1.21 0.18

Changing bonds at start, saddle and product (Å; atoms numbered as listed): O8–H22 0.96, 1.29, 2.54; C6–H22 2.40, 1.49, 1.09


CCN(C)C(=N)N → CC[NH+](C)C(=N)[NH-] ([1,3] hydrogen shift)

18
reactant, positions in Å
C 0.20 1.65 -1.43
C 0.66 0.29 -0.93
N 0.01 -0.09 0.32
C 0.65 0.42 1.51
C -0.62 -1.32 0.44
N -0.68 -2.06 1.48
N -1.25 -1.75 -0.73
H 0.38 2.42 -0.69
H 0.73 1.92 -2.34
H -0.87 1.63 -1.65
H 0.45 -0.48 -1.67
H 1.75 0.29 -0.78
H 1.54 -0.16 1.80
H 0.97 1.45 1.32
H -0.05 0.44 2.34
H -0.08 -1.73 2.22
H -1.77 -1.03 -1.20
H -1.81 -2.56 -0.53

18
transition state, 47 kcal/mol above the reactant
C 0.74 1.58 -1.36
C 0.76 0.16 -0.83
N -0.33 -0.11 0.12
C -0.24 0.63 1.37
C -0.54 -1.60 0.34
N 0.26 -2.42 0.90
N -1.75 -1.67 -0.22
H 0.94 2.31 -0.58
H 1.50 1.70 -2.12
H -0.23 1.81 -1.80
H 0.63 -0.55 -1.65
H 1.71 -0.06 -0.34
H 0.70 0.39 1.89
H -0.27 1.70 1.18
H -1.08 0.35 2.00
H 1.12 -1.96 1.20
H -1.48 -0.36 -0.36
H -2.22 -2.56 -0.25

18
product, 34 kcal/mol relative to the reactant
C 0.75 1.57 -1.37
C 0.72 0.15 -0.85
N -0.40 -0.10 0.10
C -0.26 0.61 1.39
C -0.64 -1.64 0.30
N 0.28 -2.33 0.88
N -1.81 -1.85 -0.22
H 0.94 2.30 -0.58
H 1.55 1.66 -2.10
H -0.19 1.83 -1.86
H 0.57 -0.56 -1.66
H 1.64 -0.12 -0.33
H 0.65 0.27 1.87
H -0.22 1.68 1.23
H -1.12 0.35 2.00
H 1.09 -1.79 1.15
H -1.29 0.14 -0.34
H -2.04 -2.83 -0.14

Bond lengths, start to saddle to product (Å; atoms in order): N7–H17 1.01, 1.34, 2.06; N3–H17 2.52, 1.27, 1.02